Calculated reactions, lowest barriers found (gas phase, electronic energies; reactants and products apart; closed-shell steps only; machine-learned potential)

reactant: CC(=C=C=O)C1=C(Br)C1
product: C=C(Br)C1=C(C)C1=C=O
reaction energy: -7 ± 3 kJ/mol
barrier: 123 ± 3 kJ/mol

reactant: CC(=C=C=O)C1=C(Br)C1
product: C/C(C=C=O)=C1C=C/1Br
reaction energy: -14 ± 3 kJ/mol
barrier: 209 ± 3 kJ/mol

reactant: CC(=C=C=O)C1=C(Br)C1
product: CC1=C2CC2(Br)OC#C1
reaction energy: +246 ± 3 kJ/mol
barrier: 265 ± 3 kJ/mol

reactant: CC(=C=C=O)C1=C(Br)C1
product: C=C(C#CO)C1=C(Br)C1
reaction energy: +81 ± 3 kJ/mol
barrier: 334 ± 3 kJ/mol

---

reactant: C#CC(OCO)/C(F)=N/S
product: C=C=C/C(F)=N/S.O=CO
reaction energy: -83 ± 3 kJ/mol
barrier: 172 ± 3 kJ/mol

reactant: C#CC(OCO)/C(F)=N/S
product: C#CC1OCO/C1=N\S.F
reaction energy: -4 ± 3 kJ/mol
barrier: 205 ± 3 kJ/mol

reactant: C#CC(OCO)/C(F)=N/S
product: C#CC(C#[N+][S-])OCO.F
reaction energy: +98 ± 3 kJ/mol
barrier: 205 ± 3 kJ/mol

reactant: C#CC(OCO)/C(F)=N/S
product: C#CC(O)/C(F)=N/S.C=O
reaction energy: +65 ± 3 kJ/mol
barrier: 209 ± 3 kJ/mol

reactant: C#CC(OCO)/C(F)=N/S
product: C=C1[C@H](OCO)[C@]1(F)N=S
reaction energy: +114 ± 9 kJ/mol
barrier: 220 ± 3 kJ/mol

reactant: C#CC(OCO)/C(F)=N/S
product: C=C1OCOC1/C(F)=N/S
reaction energy: -121 ± 3 kJ/mol
barrier: 252 ± 3 kJ/mol

reactant: C#CC(OCO)/C(F)=N/S
product: F/C(=N\S)C1C=COCO1
reaction energy: -128 ± 3 kJ/mol
barrier: 327 ± 3 kJ/mol

---

reactant: NOCCCl
product: C=CON.Cl
reaction energy: +63 ± 1 kJ/mol
barrier: 263 ± 2 kJ/mol

reactant: NOCCCl
product: CC(Cl)ON
reaction energy: -32 ± 1 kJ/mol
barrier: 275 ± 2 kJ/mol

---

reactant: O=c1c(CF)c([SiH3])[nH]sc1=S
product: N=C([SiH3])C1(CF)SC(=S)C1=O
reaction energy: +32 ± 3 kJ/mol
barrier: 236 ± 9 kJ/mol

reactant: O=c1c(CF)c([SiH3])[nH]sc1=S
product: O=c1c(CF)cn([SiH3])sc1=S
reaction energy: -56 ± 3 kJ/mol
barrier: 250 ± 3 kJ/mol

reactant: O=c1c(CF)c([SiH3])[nH]sc1=S
product: F.[SiH2]=C1NSC(=S)C2=C1CO2
reaction energy: +239 ± 3 kJ/mol
barrier: 298 ± 3 kJ/mol

reactant: O=c1c(CF)c([SiH3])[nH]sc1=S
product: OC1=C(CF)C(=[SiH2])NSC1=S
reaction energy: +91 ± 3 kJ/mol
barrier: 320 ± 3 kJ/mol

---

reactant: CC12C=C1C2
product: C=C1C=C1C
reaction energy: -87 ± 1 kJ/mol
barrier: 150 ± 1 kJ/mol

reactant: CC12C=C1C2
product: C=C1C=CC1
reaction energy: -180 ± 1 kJ/mol
barrier: 194 ± 1 kJ/mol

reactant: CC12C=C1C2
product: CC1=CC=C1
reaction energy: -43 ± 1 kJ/mol
barrier: 222 ± 1 kJ/mol

---

reactant: CC(=N)OCC(=O)S
product: CC(=N)OCC(O)=S
reaction energy: +14 ± 2 kJ/mol
barrier: 134 ± 2 kJ/mol

reactant: CC(=N)OCC(=O)S
product: CC(=N)O/C=C(/O)S
reaction energy: +85 ± 2 kJ/mol
barrier: 296 ± 2 kJ/mol

reactant: CC(=N)OCC(=O)S
product: COC(C)=N.O=C=S
reaction energy: -31 ± 2 kJ/mol
barrier: 302 ± 2 kJ/mol

reactant: CC(=N)OCC(=O)S
product: CC(=N)OC=C=O.S
reaction energy: +173 ± 2 kJ/mol
barrier: 314 ± 2 kJ/mol

reactant: CC(=N)OCC(=O)S
product: C=C=N.O=C(S)CO
reaction energy: +155 ± 2 kJ/mol
barrier: 316 ± 2 kJ/mol

---

reactant: C/C(=N\CO)C(=N)N
product: CC1(NCO)NC1=N
reaction energy: +145 ± 2 kJ/mol
barrier: 183 ± 2 kJ/mol

reactant: C/C(=N\CO)C(=N)N
product: C=O.CC(=N)C(=N)N
reaction energy: +67 ± 2 kJ/mol
barrier: 204 ± 2 kJ/mol

reactant: C/C(=N\CO)C(=N)N
product: C=NC(=C)C(=N)N.O
reaction energy: +79 ± 2 kJ/mol
barrier: 236 ± 2 kJ/mol

reactant: C/C(=N\CO)C(=N)N
product: C/C(C#N)=N\CO.N
reaction energy: +74 ± 2 kJ/mol
barrier: 318 ± 2 kJ/mol

reactant: C/C(=N\CO)C(=N)N
product: CC(/N=C/O)=C(N)N
reaction energy: +10 ± 2 kJ/mol
barrier: 347 ± 2 kJ/mol

---

reactant: FC1=C=C(CBr)CCC1
product: C=C.C=C(F)C#CCBr
reaction energy: +102 ± 3 kJ/mol
barrier: 209 ± 3 kJ/mol

reactant: FC1=C=C(CBr)CCC1
product: C=C.C=C(C#CF)CBr
reaction energy: +168 ± 3 kJ/mol
barrier: 242 ± 3 kJ/mol

reactant: FC1=C=C(CBr)CCC1
product: C=CCC(F)=C=CCBr
reaction energy: 0 ± 3 kJ/mol
barrier: 248 ± 3 kJ/mol

reactant: FC1=C=C(CBr)CCC1
product: F[C@H]1C2=C(CBr)CC[C@H]21
reaction energy: +45 ± 3 kJ/mol
barrier: 255 ± 3 kJ/mol

reactant: FC1=C=C(CBr)CCC1
product: BrCC1=C=C=CCC1.F
reaction energy: +158 ± 3 kJ/mol
barrier: 342 ± 3 kJ/mol

reactant: FC1=C=C(CBr)CCC1
product: F[C@]12C=C(CBr)C[C@H]1C2
reaction energy: -111 ± 3 kJ/mol
barrier: 347 ± 3 kJ/mol

---

reactant: C=C=CC(=O)/C(=C/C)NO
product: C=C1C=C([O-])/C(=C/C)[NH+]1O
reaction energy: +20 ± 3 kJ/mol
barrier: 93 ± 3 kJ/mol

reactant: C=C=CC(=O)/C(=C/C)NO
product: C=C1CC(=O)/C(=C/C)NO1
reaction energy: -98 ± 3 kJ/mol
barrier: 202 ± 3 kJ/mol

---

reactant: CC1=C=CCNC1(F)N(C)C
product: CC1=C=CCN=C1N(C)C.F
reaction energy: +28 ± 3 kJ/mol
barrier: 88 ± 3 kJ/mol

reactant: CC1=C=CCNC1(F)N(C)C
product: C=CC#CC.CN(C)C(=N)F
reaction energy: -13 ± 3 kJ/mol
barrier: 188 ± 3 kJ/mol

reactant: CC1=C=CCNC1(F)N(C)C
product: CC1=C=CCN=C1F.CNC
reaction energy: +91 ± 3 kJ/mol
barrier: 206 ± 3 kJ/mol

reactant: CC1=C=CCNC1(F)N(C)C
product: C=C=C(C)C(F)(N=C)N(C)C
reaction energy: -28 ± 3 kJ/mol
barrier: 259 ± 3 kJ/mol

---

reactant: C#CCSCO.OCCCF
product: C=C1CS1.C=O.OCCCF
reaction energy: +44 ± 3 kJ/mol
barrier: 199 ± 3 kJ/mol

reactant: C#CCSCO.OCCCF
product: C=C(CSCO)OCCCF
reaction energy: -135 ± 3 kJ/mol
barrier: 211 ± 3 kJ/mol

reactant: C#CCSCO.OCCCF
product: OCSC/C=C/OCCCF
reaction energy: -132 ± 3 kJ/mol
barrier: 218 ± 3 kJ/mol

reactant: C#CCSCO.OCCCF
product: OCCC/C(=C\F)CSCO
reaction energy: -163 ± 3 kJ/mol
barrier: 350 ± 3 kJ/mol

---

reactant: COC(=S)C1=CCP1
product: C=CC(=P)C(=S)OC
reaction energy: +22 ± 2 kJ/mol
barrier: 104 ± 2 kJ/mol

reactant: COC(=S)C1=CCP1
product: COC(=S)C1=PCC1
reaction energy: -16 ± 2 kJ/mol
barrier: 285 ± 2 kJ/mol

reactant: COC(=S)C1=CCP1
product: CO[C@]1(S)C2=PC[C@H]21
reaction energy: +291 ± 2 kJ/mol
barrier: 298 ± 2 kJ/mol